Computed activation energies (gas phase, no zero-point energy; relative to separate molecules; ±4 kJ/mol)

**C=C/C=C\OC.CC(=O)CCl**

| product | barrier (kJ/mol) | kind |
|---|---|---|
| C=C(CCl)OC(C)/C=C\OC | 161 | addition |
| CO/C=C\CCCC(=O)CCl | 322 | addition |

**C=C/C=C/OC.ClCc1cccs1**

| product | barrier (kJ/mol) | kind |
|---|---|---|
| CO[C@H]1C=CC[C@@H]2C=CS[C@@]21CCl | 127 | [4+2] cycloaddition |
| CO/C=C/[C@H]1C[C@]2(CCl)C=C[C@H]1S2 | 147 | [4+2] cycloaddition |
| C/C=C/[C@H](OC)[C@H]1C=C/C(=C\Cl)S1 | 153 | addition |
| C=C=C[C@H](OC)[C@@H]1C=CS[C@H]1CCl | 246 | addition |